Calculated reactions, lowest barriers found (electronic energies, gas phase; products apart; from a machine-learned potential, ±3 kJ/mol)

reactant: C[C@H](O)[C@@](C)(Cl)/C(Br)=C/Cl
product: C/C(Cl)=C(/Br)CCl.CC=O
barrier: 206 kJ/mol
reaction energy: 66 kJ/mol

reactant: C[C@H](O)[C@@](C)(Cl)/C(Br)=C/Cl
product: C/C(Cl)=C(\Br)CCl.CC=O
barrier: 208 kJ/mol
reaction energy: 60 kJ/mol

reactant: C[C@H](O)[C@@](C)(Cl)/C(Br)=C/Cl
product: CC(C)(C=O)/C(Br)=C/Cl.Cl
barrier: 229 kJ/mol
reaction energy: 46 kJ/mol

reactant: C[C@H](O)[C@@](C)(Cl)/C(Br)=C/Cl
product: C/C(O)=C(C)\C(Br)=C\Cl.Cl
barrier: 229 kJ/mol
reaction energy: 51 kJ/mol

reactant: C[C@H](O)[C@@](C)(Cl)/C(Br)=C/Cl
product: C=C(/C(Br)=C/Cl)C(C)O.Cl
barrier: 245 kJ/mol
reaction energy: 84 kJ/mol

reactant: C[C@H](O)[C@@](C)(Cl)/C(Br)=C/Cl
product: C/C(Cl)=C(\Br)CCl.C=CO
barrier: 256 kJ/mol
reaction energy: 98 kJ/mol

reactant: C[C@H](O)[C@@](C)(Cl)/C(Br)=C/Cl
product: C[C@@H]1O[C@H](Cl)[C@@H](Br)[C@]1(C)Cl
barrier: 303 kJ/mol
reaction energy: -52 kJ/mol

reactant: C[C@H](O)[C@@](C)(Cl)/C(Br)=C/Cl
product: C=CC(C)(Cl)/C(Br)=C/Cl.O
barrier: 316 kJ/mol
reaction energy: 74 kJ/mol